Easiest reactions found, calculated (gas phase, electronic energies; reactants and products apart; machine-learned potential)

product, barrier, reaction energy (kcal/mol)

CC1C=CN2C=C1O2.ON1C=CN1
C[C@H]1C=CN2O[C@@H]1[C@@H]2ON1C=CN1	22.2 ± 1.0	-71.8 ± 1.0

---

C=C1SC1(C)N(C)NO
C=C(S)C(=C)N(C)NO	30.3 ± 0.6	-2.1 ± 0.6
C=C(C(C)=S)N(C)NO	46.9 ± 0.6	-7.1 ± 0.6
C=C1SC1(C)NC.N=O	49.0 ± 0.6	+13.9 ± 2.1

---

C=CC(S(C)=O)C(C)(C)C
C/C=C/C(C)(C)C.C=S=O	38.9 ± 0.7	+14.1 ± 0.7
CS(=O)C1CCCC1(C)C	104.9 ± 0.7	-17.4 ± 0.7